Calculated reaction energies (electronic energies, gas phase; relative to separate molecules; products apart, ions in contact; from a machine-learned potential)

{"reactant": "S=C1ON2SC12", "reactions_kcal_mol": [{"product": "[O-]C(=S)C1N=[S+]1", "reaction_energy": -4.5, "error": 2.0, "type": "ring opening"}, {"product": "[S-]c1c[s+]no1", "reaction_energy": -18.9, "error": 0.5, "type": "ring opening"}, {"product": "O=NC1SC1=S", "reaction_energy": -2.3, "error": 0.4}]}

{"reactant": "ClCS[SiH2]Cl.[C-]#[N+]C(=O)OCl", "reactions_kcal_mol": [{"product": "C#[N+]C(=O)O[SiH](Cl)SCCl.[Cl-]", "reaction_energy": -21.1, "error": 2.1}, {"product": "Cl[C]/N=C(/OCl)O[SiH2]SCCl", "reaction_energy": 28.5, "error": 0.8}, {"product": "Cl.[C-]#[N+]C(=O)O[SiH](Cl)SCCl", "reaction_energy": -85.4, "error": 0.8}]}

{"reactant": "N#CSCC1=C=CCC=N1", "reactions_kcal_mol": [{"product": "C=C1N=CCC=C1N=C=S", "reaction_energy": -54.8, "error": 0.7, "type": "[3,3] sigmatropic shift"}, {"product": "N#CSCc1ccccn1", "reaction_energy": -75.6, "error": 0.7}, {"product": "N#CSCC1=NCCC#C1", "reaction_energy": 10.4, "error": 0.7, "type": "[1,5] hydrogen shift"}]}